Isomers, calculated energies in kcal/mol (gas phase, no zero-point energy; best shapes found; from a machine-learned potential, ±0.7 kcal/mol)

C=C(SC=O)C(F)CO  0
OC/C(F)=C1/COCS1  8
COCC(=S)/C(F)=C/O  19

---

O=C1NCCCC(CO)O1  0
O=C(CO)CCC/N=C/O  18
O=CN1CCCC(CO)O1  45
O=CN(O)CC/C=C/CO  60
CCCC(CO)ON=C=O  63

---

N/C=C1/N=CC12CSC2=O  0
O=C1NC=C2N=CC12CS  9
[NH2+]=CC12CSC([O-])=C1C=N2  26
NC1C(=O)SCC2=CN=C21  30
N=C[C@@]12N=C[C@@]13CS[C@]32O  41

---

CC(=O)CC1=CC(Br)C=CC1  0
CC(=O)C[C@H]1C=C[C@@H](Br)C=C1  1
CC1=C[C@@H]2C=C[C@H](Br)[C@@H](C2)O1  4
C=C1C[C@@H]2C=C[C@H](Br)[C@@H](C2)O1  8
C=C(O)C[C@H]1C=C[C@@H](Br)C=C1  14
C=C(C)O[C@@H]1C=CC=C[C@@H]1Br  22

---

C=C1C[C@@H]2C[C@H]1C=C[C@H]2F  0
CC1(C)[C@@H]2C=C(F)C=C[C@@H]21  12
C=C(C)[C@H]1C=C[C@H](F)C=C1  13
C=C(C)C1=C[C@@H]2[C@H](F)[C@@H]2C1  22
C[C@@]12C[C@H]3[C@@H]1[C@@H]2C=C[C@@H]3F  24

---

CC(C)[C@H]1C=C[C@@H](OC(F)(F)F)C=C1  0
CC(C)[C@@H]1[C@H]2C=C(OC(F)(F)F)C[C@H]21  10
CC(C)[C@@H]1[C@@H]2C=C(OC(F)(F)F)C[C@@H]21  11

---

CO/N=C(N)/C=C(\C)F  0
COC1(N)N/C1=C(/C)F  8
CONC(=N)/C=C(\C)F  10
CONC(N)=C=C(C)F  34

---

C1=C[C@@H]2CC[C@H](C1)C2  0
CCC1C=CCC=C1  11
C1=C[C@@H]2CC[C@@H]2CC1  17
CCC1=C[C@@H]2C[C@@H]2C1  21
CC[C@@H]1[C@@H]2C=CC[C@@H]21  23

---

N#CC1(Cl)CNC(=O)C1  0
N#CC1=CC(O)(Cl)NC1  18
N#CC1(Cl)C=C(O)NC1  21
N#CC1(Cl)C=C([O-])[NH2+]C1  34

---

C[C@@]1(F)CCO[C@@]1(C)Cl  0
C[C@@]1(F)CCOC[C@H]1Cl  5
C=C(Cl)C(C)(F)CCO  18